Isomers, calculated energies in eV (gas phase, electronic energies; best shapes found; ±0.03 eV)

NCCC1(CO)C=CCC1 < NCCC1=CCCCOC1 < C=CC/C=C(\CO)CCN < C=CCCC1(CCN)CO1
0.00, 0.34, 0.77, 1.11

---

C=NC1=CC(N)=NOC1 < C=N[C@@H]1[C@H]2ON=C(N)[C@@H]12 < C=NC1=CONC(N)=C1 < NC1=NOCC2=NCC12 < C=NC(=C)/C=C(/N)N=O < NC1=CC2(C=N2)CON1 < NC1=CC2=NCN1OC2
0.00, 0.40, 0.50, 0.68, 1.06, 1.32, 2.76

---

C/N=C(\C)CNC(=O)O < C=C(CN)CNC(=O)O < CC1(CNC(=O)O)CN1 < C[C@@]12CNC(O)(O)[C@@H]1N2 < CC1=[NH+]CC([O-])(O)NC1
0.00, 0.14, 0.39, 1.16, 1.95

---

C#C[C@@H]1[C@@H](C)[C@@H](C)O[C@@H]1C < C#C/C(=C/C)[C@@H](C)[C@@H](C)O < C#C[C@]1(CC)O[C@H](C)[C@@H]1C
0.00, 0.35, 0.71